Isomers, calculated energies in kJ/mol (electronic energies, gas phase; best shapes found; ±3 kJ/mol)

CCC1=C(C)CCCC1Cl  0
CC[C@]1(Cl)[C@H]2CC[C@]1(C)C2  54
C=C[C@H](C)[C@@](Cl)(C=C)CC  115
C=CC(Cl)(CC)/C(C)=C\C  118
C=CC(Cl)(CC)C1(C)CC1  128

C=C(C=N)P(C)F  0
CC(=C=N)P(C)F  17
CP(F)C1=C(N)C1  117
CP(F)[C@]12C[C@H]1N2  177